Easiest reactions found, calculated (gas phase, no zero-point energy; products apart, ions in contact; closed-shell steps only; from a machine-learned potential)

reaction, barrier, reaction energy (kcal/mol)
CC(C)[C@@H]1C(=O)N[C@H]1C1CC1 >> CC(C)C=C=O.N=CC1CC1  60.9 ± 2.1  +36.8 ± 0.8
CC(C)[C@@H]1C(=O)N[C@H]1C1CC1 >> C=CC[C@@H]1NC(=O)[C@H]1C(C)C  71.1 ± 2.1  -5.1 ± 0.8
CC(C)[C@@H]1C(=O)N[C@H]1C1CC1 >> CC(C)CC(N=C=O)C1CC1  94.8 ± 0.8  -5.0 ± 0.8
CC(C)[C@@H]1C(=O)N[C@H]1C1CC1 >> CC(C)C(C=O)C(=N)C1CC1  99.5 ± 0.8  +11.4 ± 0.8
CC(C)[C@@H]1C(=O)N[C@H]1C1CC1 >> CC(C)CC(=O)/N=C\C1CC1  115.8 ± 0.8  +4.4 ± 0.8
O=C1N[C@@H]([SiH3])[C@H]1[N+](=O)[O-] >> N=C=O.O=[N+]([O-])/C=C\[SiH3]  44.9 ± 0.7  +1.5 ± 0.7
O=C1N[C@@H]([SiH3])[C@H]1[N+](=O)[O-] >> O=C1NC([SiH3])C=[N+]([O-])O1  45.2 ± 0.6  -3.2 ± 0.6
O=C1N[C@@H]([SiH3])[C@H]1[N+](=O)[O-] >> O=C=NC([SiH3])/C=[N+](/[O-])O  50.9 ± 0.7  +3.3 ± 0.6
O=C1N[C@@H]([SiH3])[C@H]1[N+](=O)[O-] >> O=C1C=CN1.O=NO[SiH3]  51.9 ± 0.6  +8.9 ± 0.6
O=C1N[C@@H]([SiH3])[C@H]1[N+](=O)[O-] >> O=C1NC([SiH3])/C1=[N+](\[O-])O  60.4 ± 0.6  +13.0 ± 0.6
C#C[C@@H]1C(=O)N[C@H]1COC >> C#CC=C=O.COCC=N  56.4 ± 0.7  +36.0 ± 0.7
C#C[C@@H]1C(=O)N[C@H]1COC >> C#C/C=C/COC.N=C=O  63.4 ± 0.7  +9.0 ± 0.7
C#C[C@@H]1C(=O)N[C@H]1COC >> C#C[C@@H]1C(O)=N[C@H]1COC  65.8 ± 0.7  +16.0 ± 0.7
C#C[C@@H]1C(=O)N[C@H]1COC >> C#CC(=C=O)C(N)COC  79.8 ± 0.7  +15.2 ± 0.7
C#C[C@@H]1C(=O)N[C@H]1COC >> C#CCC(COC)N=C=O  97.3 ± 0.7  -8.3 ± 0.7
C#C[C@@H]1C(=O)N[C@H]1COC >> C#C[C@H]1[C@H](COC)N1C=O  98.7 ± 0.7  +22.9 ± 0.7
CC(C)(C)[C@@H]1NC(=O)[C@@H]1C1CCC1 >> CC(C)(C)/C=[NH+]\C([O-])=C\C1CCC1  49.7 ± 0.9  +40.9 ± 0.9
CC(C)(C)[C@@H]1NC(=O)[C@@H]1C1CCC1 >> C=C(CC)[C@H]1C(=O)N[C@H]1C(C)(C)C  84.3 ± 2.2  -5.3 ± 0.9
O=C1CC(OC(F)(F)F)N1 >> O=C1CC=N1.OC(F)(F)F  48.0 ± 0.7  +28.0 ± 0.7
O=C1CC(OC(F)(F)F)N1 >> O=C1CC=[NH+]1.[O-]C(F)(F)F  48.4 ± 0.7  +46.5 ± 0.7
O=C1CC(OC(F)(F)F)N1 >> C=COC(F)(F)F.N=C=O  51.8 ± 0.7  +13.2 ± 0.7
O=C1CC(OC(F)(F)F)N1 >> C=C=O.N=COC(F)(F)F  54.1 ± 0.7  +31.4 ± 0.7
O=C1CC(OC(F)(F)F)N1 >> OC1=NC(OC(F)(F)F)C1  64.9 ± 0.7  +15.9 ± 0.7
O=C1CC(OC(F)(F)F)N1 >> OC1=CC(OC(F)(F)F)N1  90.8 ± 0.7  +32.5 ± 0.7
O=C1CC(OC(F)(F)F)N1 >> CC(N=C=O)OC(F)(F)F  103.7 ± 0.7  -8.2 ± 0.7
C=CC[C@@H]1NC(=O)[C@@H]1c1ccc(C)cc1 >> Cc1ccc([C@H]2C(=O)N3CCC[C@@H]23)cc1  89.0 ± 1.1  -10.6 ± 1.1